Calculated reaction energies (gas phase, electronic energies; products apart; closed-shell steps only)

Reactions of Cl/C=C1\C2O[C]N12

| product | reaction energy (kcal/mol) |
|---|---|
| [C-]#[N+]/C(C=O)=C/Cl | -86 ± 1 |
| Cl/C=C1C=N\1.[C-]#[O+] | -58 ± 1 |
| Cl/C=[C-]/[N+]1=CO[C]1 | 33 ± 2 |

* * *

Reactions of CCC([SiH3])C(C)(C)CC

| product | reaction energy (kcal/mol) |
|---|---|
| CC=C(C)C.CCC[SiH3] | 17 ± 1 |
| C=C(C)CC.CCC[SiH3] | 18 ± 1 |
| CC[SiH2]CC(C)(C)CC | -11 ± 1 |
| CC.CCC([SiH3])=C(C)C | 17 ± 1 |
| C=C(C)C([SiH3])CC.CC | 18 ± 1 |

* * *

Reactions of CC(C)[C@@H]1C=CC[C@@H]1C

| product | reaction energy (kcal/mol) |
|---|---|
| C=CC.CC1C=CCC1 | 24 ± 1 |
| C[C@H]1CC[C@@H]2[C@H]1C2(C)C | 6 ± 1 |